Easiest reactions found, calculated (gas phase, no zero-point energy; reactants and products apart; closed-shell steps only; from a machine-learned potential)

{"reactant": "C#CCCC(=O)/C=C(/[O-])CCC=C", "reactions_kj_mol": [{"product": "C=CCCC(=O)C1C=[C-]CCC1=O", "reaction_energy": 93, "barrier": 113, "error": 2, "type": "ring closure (ring of 6)"}, {"product": "C#CCCC(=O)C/C([O-])=C/CC=C", "reaction_energy": 72, "barrier": 306, "error": 2, "type": "[1,3] hydrogen shift"}]}

{"reactant": "BrC#CC1CS1.C=C(N)[SiH2]Br", "reactions_kj_mol": [{"product": "NC1([SiH2]Br)CC(Br)=C=CCS1", "reaction_energy": -136, "barrier": 92, "error": 3}, {"product": "N=C(C/C(=C/Br)C1CS1)[SiH2]Br", "reaction_energy": -195, "barrier": 92, "error": 3, "type": "addition"}, {"product": "N=C(C/C(Br)=C/C1CS1)[SiH2]Br", "reaction_energy": -196, "barrier": 95, "error": 4, "type": "addition"}]}

{"reactant": "C=N[C@@H]1B[C@H](C)N(C)CC1", "reactions_kj_mol": [{"product": "C=NB1CCCN(C)C1C", "reaction_energy": -149, "barrier": 163, "error": 3}]}

{"reactant": "C[C@@H]1CCNC[C@](F)(C#N)C1", "reactions_kj_mol": [{"product": "CC1C=C(C#N)CNCC1.F", "reaction_energy": 40, "barrier": 262, "error": 3, "type": "loss of hydrogen fluoride"}, {"product": "CC[C@@H](C)C[C@@](F)(C#N)C=N", "reaction_energy": 48, "barrier": 379, "error": 9}, {"product": "C[C@H]1C[C@@]2(F)[C]N[C@@H]1CNC2", "reaction_energy": 142, "barrier": 401, "error": 3}, {"product": "C/C=C/C(F)(C#N)CNCC", "reaction_energy": 75, "barrier": 471, "error": 3}]}